Partners for CN(C)C1CS1: lowest computed barriers found (gas phase, electronic energies; relative to separate molecules; products apart, ions in contact; machine-learned potential)

methyl hydroperoxide: CO.C[N+](C)([O-])C1CS1, barrier 143 ± 3 kJ/mol, ΔE -38 ± 3 kJ/mol
formic acid: CN(C)C(S)COC=O, barrier 199 ± 3 kJ/mol, ΔE -38 ± 3 kJ/mol
ammonia: CN(C)C(S)CN, barrier 216 ± 2 kJ/mol, ΔE -43 ± 2 kJ/mol
formonitrile oxide: C[N+](C)(/C=N\[O-])C1CS1, barrier 64 ± 3 kJ/mol, ΔE +29 ± 3 kJ/mol
isoprene: C=CC(C)(C)C1(N(C)C)CS1, barrier 217 ± 9 kJ/mol, ΔE -71 ± 3 kJ/mol
methanol: COCC(S)N(C)C, barrier 206 ± 2 kJ/mol, ΔE -37 ± 2 kJ/mol
2-methoxybutadiene: C=C/C(C)=[O+]\C.CN(C)/C=C\[S-], barrier 223 ± 9 kJ/mol, ΔE +90 ± 9 kJ/mol
phosphaethene: C=PSCCN(C)C, barrier 105 ± 3 kJ/mol, ΔE -142 ± 2 kJ/mol
hydrogen cyanide: CN(C)C1CSC=N1, barrier 91 ± 2 kJ/mol, ΔE -110 ± 2 kJ/mol
hydrogen fluoride: CN(C)C(S)CF, barrier 208 ± 2 kJ/mol, ΔE -30 ± 2 kJ/mol